Computed barriers for different R in [R]C(CCl)N=O ([1,3] hydrogen shift) (electronic energies, gas phase; closed-shell steps only; lowest routes found; ±2 kJ/mol)

R = chloro: O=NC(Cl)CCl → O/N=C(/Cl)CCl

| R | barrier (kJ/mol) | reaction energy (kJ/mol) |
|---|---|---|
| H | 253 | -65 |
| methoxy | 260 | -90 |
| chloromethyl | 265 | -75 |
| chloro | 266 | -63 |
| propynyl | 258 | -72 |